Computed reactions, easiest found (gas phase, electronic energies; relative to separate molecules; closed-shell steps only; from a machine-learned potential, ±0.8 kcal/mol)

reaction, barrier, reaction energy (kcal/mol)
C[C@@H]1C[C@H](CCl)N(C)C1 -> CC1CC([CH-]Cl)[NH+](C)C1 | 61.5 | +56.6
CCNCCBr.N#CCC(=O)O -> CCN(CCBr)C(O)(O)CC#N | 36.8 | +0.6
CCNCCBr.N#CCC(=O)O -> CC(NCCBr)C(O)(O)CC#N | 79.8 | -4.0
C=CC(=O)O.OC1CNSC1 -> O=C(O)CCOC1CNSC1 | 47.9 | -16.2
C=CC(=O)O.OC1CNSC1 -> C[C@@H](C(=O)O)[C@@]1(O)CNSC1 | 88.2 | -26.0